[R]NC(=S)NC(F)F ([1,3] hydrogen shift): computed barriers for 5 substituents R (electronic energies, gas phase; lowest routes found; ±0.6 kcal/mol)

R = chloromethyl: FC(F)NC(=S)NCCl → FC(F)N/C(S)=N\CCl

barrier, kcal/mol
CC(=O)ONC(=S)NC(F)F → CC(=O)O/N=C(/S)NC(F)F: 34
CONC(=S)NC(F)F → CO/N=C(/S)NC(F)F: 34
FC(F)NC(=S)NCCl → FC(F)N/C(S)=N\CCl: 37
O=CNC(=S)NC(F)F → O=C/N=C(/S)NC(F)F: 37
NC(=S)NC(F)F → N=C(S)NC(F)F: 39